Lowest calculated barriers found (electronic energies, gas phase; reactants and products apart; closed-shell steps only; machine-learned potential)

From CC1=CC(O)C1.CC1C=NN=C1
  C[C@@H]1[C@@H]2N=N[C@H]1[C@@]1(C)C[C@H](O)[C@@H]21   barrier 19.1 ± 0.8 kcal/mol, ΔE -30.6 ± 0.8 kcal/mol
  C[C@@H]1[C@H]2N=N[C@@H]1[C@]1(C)C[C@H](O)[C@H]21   barrier 23.3 ± 0.8 kcal/mol, ΔE -30.2 ± 0.8 kcal/mol
  C=C1C[C@@H](O)[C@H]1[C@@H]1NN=C[C@H]1C   barrier 32.7 ± 0.9 kcal/mol, ΔE -24.2 ± 0.8 kcal/mol


From COSC#N.NO/C=C/F
  COC1=N[C@@H](ON)[C@H](F)S1   barrier 42.2 ± 0.7 kcal/mol, ΔE -57.6 ± 0.7 kcal/mol
  COSC(=N)NO/C=C/F   barrier 50.0 ± 0.7 kcal/mol, ΔE -14.2 ± 0.7 kcal/mol


From CN1CC(Cl)CC1=S
  CN1CC=CC1=S.Cl   barrier 57.6 ± 0.6 kcal/mol, ΔE +14.4 ± 0.6 kcal/mol
  CN1C=CCC1=S.Cl   barrier 61.2 ± 0.6 kcal/mol, ΔE +15.9 ± 0.6 kcal/mol
  CN1CC(Cl)C=C1S   barrier 62.5 ± 0.6 kcal/mol, ΔE +20.5 ± 0.6 kcal/mol
  CSC1=NCC(Cl)C1   barrier 70.1 ± 0.6 kcal/mol, ΔE +6.2 ± 0.6 kcal/mol
  CN1CCC(Cl)C1=S   barrier 75.7 ± 0.6 kcal/mol, ΔE +1.0 ± 0.6 kcal/mol
  C[NH+]1CC(Cl)C=C1[S-]   barrier 80.9 ± 0.6 kcal/mol, ΔE +29.9 ± 0.6 kcal/mol
  C/N=C/C(Cl)CC=S   barrier 90.0 ± 0.6 kcal/mol, ΔE +31.3 ± 0.6 kcal/mol


From COC(C)(F)CS
  C=C(CS)OC.F   barrier 51.8 ± 0.5 kcal/mol, ΔE +20.1 ± 0.5 kcal/mol
  CO/C(C)=C\S.F   barrier 52.2 ± 0.5 kcal/mol, ΔE +20.5 ± 0.5 kcal/mol
  CSCC(C)(O)F   barrier 75.1 ± 0.5 kcal/mol, ΔE -11.2 ± 0.5 kcal/mol
  C=C(F)CS.CO   barrier 78.9 ± 0.5 kcal/mol, ΔE +28.1 ± 0.5 kcal/mol
  C=O.CC(F)CS   barrier 96.5 ± 2.1 kcal/mol, ΔE +19.2 ± 0.5 kcal/mol